Computed reactions, easiest found (gas phase, electronic energies; products apart; closed-shell steps only; ±0.6 kcal/mol)

reaction, barrier, reaction energy (kcal/mol)
COCC(C)(O)C(C)(C)O>>C=C(C)C(C)(O)COC.O  70.7  19.4
COCC(C)(O)C(C)(C)O>>C=C(COC)C(C)(C)O.O  71.4  19.5
COCC(C)(O)C(C)(C)O>>CO/C=C(/C)C(C)(C)O.O  72.0  16.7
COCC(C)(O)C(C)(C)O>>C.COCC(C)(O)C(C)=O  94.6  9.5
COCC(C)(O)C(C)(C)O>>CC(C)O.COCC(C)=O  99.1  18.0
C[C@@H](Br)C1=NCC[C@@H]1C>>Br.C=CC1=NCCC1C  52.0  19.3
C[C@@H](Br)C1=NCC[C@@H]1C>>Br.C/C=C1/N=CCC1C  54.0  18.1
C[C@@H](Br)C1=NCC[C@@H]1C>>C/C(Br)=C1\NCCC1C  69.0  6.0
C[C@@H](Br)C1=NCC[C@@H]1C>>CC1CCN=C1CCBr  69.0  0.5
C[C@@H](Br)C1=NCC[C@@H]1C>>C.CC(Br)C1=CCC=N1  79.8  18.0
C[C@@H](Br)C1=NCC[C@@H]1C>>C=NC(=C(C)C)C(C)Br  97.1  23.9
C[BH2-][NH+]=C=NCB(O)O>>CBN/C=N/CB(O)O  12.6  -47.2
C[BH2-][NH+]=C=NCB(O)O>>CBN[C]NCB(O)O  36.9  -21.4
C[BH2-][NH+]=C=NCB(O)O>>CB(O)O.CBNC#N  61.1  -37.0